Lowest calculated barriers found (gas phase, no zero-point energy; products apart; closed-shell steps only; machine-learned potential)

From CCC(=N)/C=N/N=C=C(C)C

| product | reaction energy (kJ/mol) | barrier (kJ/mol) |
|---|---|---|
| CC(C)C#N.CCC(=N)C#N | -162 ± 3 | 114 ± 4 |

From CC(=O)C[C@H]1C=CCC[C@H]1S

| product | reaction energy (kJ/mol) | barrier (kJ/mol) |
|---|---|---|
| C[C@@]1(O)C[C@H]2C=CCC[C@H]2S1 | -28 ± 3 | 176 ± 3 |
| CC(=O)C[C@H]1C[C@@H]2CC[C@H]1S2 | -30 ± 3 | 264 ± 9 |
| CC/C=C\C(C=S)CC(C)=O | 93 ± 3 | 333 ± 3 |
| CC(=O)CC/C=C\CCC=S | 97 ± 3 | 344 ± 3 |
| C=C(C)O.SC1C=C=CCC1 | 320 ± 3 | 359 ± 3 |
| C.O=C=C[C@H]1C=CCC[C@H]1S | 117 ± 3 | 403 ± 3 |

From NC(=O)[C@H]1C=CCC[C@H]1CO

| product | reaction energy (kJ/mol) | barrier (kJ/mol) |
|---|---|---|
| NC(=O)[C@@H]1[C@H]2CCC[C@@H]1OC2 | -14 ± 3 | 263 ± 3 |
| NC(=O)[C@H]1C[C@@H]2CC[C@H]1CO2 | -6 ± 3 | 307 ± 3 |
| N=C1O[C@H]2CC[C@@H](CO)[C@@H]1C2 | 23 ± 3 | 369 ± 3 |
| N=C=O.OCC1CC=CCC1 | 88 ± 3 | 391 ± 3 |